Calculated barriers (gas phase, electronic energies; closed-shell steps only; machine-learned potential)

C=CN(O)C(C)(C=O)CC

| product | barrier (kcal/mol) | kind |
|---|---|---|
| C/C=C(\C)C=O.C/C=N\O | 44.3 ± 0.8 |  |
| CC/C(C)=C/OC/C=N\O | 47.9 ± 0.7 | [3,3] sigmatropic shift |
| C=C.C=CN(O)/C(C)=C/O | 61.7 ± 0.7 | loss of ethylene |
| C=C=NO.CC/C(C)=C\O | 66.4 ± 0.7 |  |
| C=C=NC(C)(C=O)CC.O | 66.6 ± 0.7 | loss of water |
| C.C=CN(O)C(=C=O)CC | 74.5 ± 0.7 | loss of methane |
| C=CN(O)C(=C)CC.C=O | 78.0 ± 0.7 | loss of formaldehyde |

CC/C=C(/CC)CCl

| product | barrier (kcal/mol) | kind |
|---|---|---|
| C=C(/C=C\C)CC.Cl | 49.1 ± 0.6 | loss of hydrogen chloride |
| C=C(CC)C(Cl)CC | 49.6 ± 0.6 | [1,3] shift of a group |

CP(C)c1cc(=O)cco1

| product | barrier (kcal/mol) | kind |
|---|---|---|
| CP(C)C1=CC(O)=C=CO1 | 64.3 ± 0.7 | [1,3] hydrogen shift |
| C#CP(C)C.O=C=CC=O | 71.6 ± 0.7 | retro-[4+2] cycloaddition |
| CP1[C@@H]2C(=O)C=CO[C@@]21C | 76.8 ± 2.2 |  |
| C#C.CP(C)C(=O)C=C=O | 80.3 ± 0.7 | retro-[4+2] cycloaddition |

C=C=C1CCCC(O)O1

| product | barrier (kcal/mol) | kind |
|---|---|---|
| C=CC(=O)CCCC=O | 33.4 ± 0.4 |  |
| C=C=C(O)CCCC=O | 47.1 ± 0.4 |  |
| C=C=C(O)CC/C=C/O | 70.0 ± 0.4 |  |
| C=C=C1CCC=CO1.O | 70.3 ± 0.4 | loss of water |
| CC#CCCCC(=O)O | 72.2 ± 0.4 |  |
| C=C=C=CCCC(O)O | 84.7 ± 0.4 |  |
| C=C=C(CCC)OC=O | 87.5 ± 0.4 |  |

CCC[SiH2]C(=C=N)CO

| product | barrier (kcal/mol) | kind |
|---|---|---|
| C=O.CCC[SiH2]C#CN | 41.6 ± 0.7 | loss of formaldehyde |
| C=C(C#N)[SiH2]CCC.O | 44.8 ± 0.6 | loss of water |
| CCC.N#CC(=[SiH2])CO | 64.5 ± 0.7 |  |
| C=O.CCC[SiH2]C=C=N | 65.5 ± 0.6 | loss of formaldehyde |
| CCC[SiH2]C(C#N)CO | 66.2 ± 0.7 |  |

CC(=O)Nc1cc[nH]c(=O)c1

| product | barrier (kcal/mol) | kind |
|---|---|---|
| CC(=O)NC1=CC=NC(=O)C1 | 72.0 ± 0.8 | [1,5] hydrogen shift |
| C/C([O-])=N/C1=CC(=O)[NH+]=CC1 | 80.2 ± 0.8 | [1,3] hydrogen shift |
| CC(=O)/N=C1/C=CNC(=O)C1 | 87.2 ± 0.8 |  |
| O=C1CC2C(=O)NCC=C2N1 | 101.2 ± 2.1 |  |
| C[C@@H]1NC2=C=CNC(=O)[C@H]2O1 | 153.4 ± 2.2 |  |

O=c1cc(Oc2ccccc2)cc[nH]1

| product | barrier (kcal/mol) | kind |
|---|---|---|
| O=C1CC(Oc2ccccc2)=CC=N1 | 72.9 ± 1.0 | [1,5] hydrogen shift |

CCOC(C)(O)C=N

| product | barrier (kcal/mol) | kind |
|---|---|---|
| CCO[C@@]1(C)O[C@H]1N | 39.8 ± 0.6 |  |
| CC(=O)C=N.CCO | 46.2 ± 0.6 | loss of ethanol |
| C/C(O)=C/N.CC=O | 50.5 ± 0.6 | loss of acetaldehyde |
| C=C(O)C=N.CCO | 62.4 ± 0.6 | loss of ethanol |
| C=C(C=N)OCC.O | 72.0 ± 0.6 | loss of water |
| CCOC(C)=C=N.O | 81.0 ± 0.6 | loss of water |
| C[C@@]1(O)OCC[C@@H]1N | 82.8 ± 0.6 |  |
| C.CCOC(=O)C=N | 86.7 ± 0.6 | loss of methane |